Addition, calculated barrier and reaction energy (gas phase, electronic energies; relative to separate molecules; closed-shell steps only; from a machine-learned potential, ±0.8 kcal/mol)

(barrier, reaction energy; kcal/mol)
BrC1=NNCC1.O=C1[C@@H]2CS[C@H]12 → O[C@@]1(N2NCC=C2Br)[C@H]2SC[C@H]21: 33.6, -16.3
CPCCCS.CS/C(F)=C\O → CPC[C@H](CS)[C@H](O)[C@H](F)SC: 90.3, -23.4
CC(N)=C=O.F/N=C(\Cl)SCl → CC(=N)C(=O)C(Cl)(NF)SCl: 24.5, -26.7
CON1OC=C1C.FCNP → CON1OCC1(C)PNCF: 30.4, -32.3
C=NCCN=N.CNOC#CBr → C=NC/C=N/N/C(=C/Br)ONC: 26.9, -59.2
CC1C=CN2C=C1O2.CO/C(N)=C/Br → COC(=N)[C@H](Br)[C@H]1CN2C=C(O2)[C@@H]1C: 31.1, -39.6